Easiest reactions found, calculated (electronic energies, gas phase; reactants and products apart; closed-shell steps only; machine-learned potential, ±0.6 kcal/mol)

reaction, reaction energy, barrier (kcal/mol)
C[C@@H]1CCN=C(Cl)[C@H]1Cl -> CC1C=C(Cl)N=CC1.Cl | 18.4 | 55.8
C[C@@H]1CCN=C(Cl)[C@H]1Cl -> CC1=CC(Cl)=NCC1.Cl | 11.7 | 57.3
C[C@@H]1CCN=C(Cl)[C@H]1Cl -> CC1CCN=C=C1Cl.Cl | 59.4 | 71.0
C[C@@H]1CCN=C(Cl)[C@H]1Cl -> C[C@@H](Cl)[C@H]1CCN=C1Cl | -0.7 | 76.2
C[C@@H]1CCN=C(Cl)[C@H]1Cl -> C=N[C@H](Cl)[C@@H](Cl)C(=C)C | 24.1 | 98.6
C[C@@H]1CCN=C(Cl)[C@H]1Cl -> C=N/C(Cl)=C(/Cl)C(C)C | 20.6 | 111.3
CC1=CSC(C(=O)Br)=C(O)S1 -> CC1=CS/C(=C(/O)Br)C(=O)S1 | 2.8 | 5.5
CC1=CSC(C(=O)Br)=C(O)S1 -> Br.CC1=CSC(=C=O)C(=O)S1 | 18.9 | 20.1
CC1=CSC(C(=O)Br)=C(O)S1 -> C/C(S)=C/SC(=C=O)C(=O)Br | 13.7 | 55.0
CC1=CSC(C(=O)Br)=C(O)S1 -> CC(=S)C=S.O=C(Br)C#CO | 73.4 | 85.2
CC1=CSC(C(=O)Br)=C(O)S1 -> CC(=S)CSC(=C=O)C(=O)Br | 13.2 | 87.8
CCC(F)=C=CF -> C#CC(F)(F)CC | -8.4 | 57.9
CCC(F)=C=CF -> C#C/C(F)=C/C.F | 8.1 | 64.5
CCC(F)=C=CF -> C#C/C(F)=C\C.F | 8.2 | 65.1
CCC(F)=C=CF -> C=C.FC#CCF | 45.0 | 66.3
CCC(F)=C=CF -> CC=C=C=CF.F | 18.6 | 71.3
CCC(F)=C=CF -> C=C(F)/C(C)=C/F | -21.1 | 89.6
CCC(F)=C=CF -> CCC(F)C#CF | 14.9 | 91.7
CCC(F)=C=CF -> FC1=CC(F)CC1 | -35.3 | 102.2
CC1(N)C=C1N.OC=C=C=CO -> C[C@@]1(N)C[C@@]1(N)C(=C=CO)C=O | -61.4 | 11.4
CC[Si@@]1(C)CCCC[C@H]1OC -> CC[Si]1(C)C=CCCC1.CO | 11.4 | 68.0
CC[Si@@]1(C)CCCC[C@H]1OC -> C=CCC[C@@H](OC)[Si@@H](C)CC | 28.7 | 91.2
CC/C(CS)=N/N -> CCC(CS)N=N | 7.4 | 49.3
CC/C(CS)=N/N -> CCC#[N+][NH-].CS | 46.7 | 81.0
CC1=C[C@@](C)(F)O[C@@]1(C)S -> CC1=C[C@]2(C)S[C@]2(C)O1.F | 14.3 | 27.2
CC1=C[C@@](C)(F)O[C@@]1(C)S -> CC(=S)/C(C)=C\C(C)(O)F | 12.3 | 41.4
CC1=C[C@@](C)(F)O[C@@]1(C)S -> C[C@@]12O[C@](C)(F)C[C@]1(C)S2 | -1.3 | 56.7
CC1=C[C@@](C)(F)O[C@@]1(C)S -> C=C(S)/C(C)=C\C(C)(O)F | 18.0 | 68.0
CC1=C[C@@](C)(F)O[C@@]1(C)S -> C=C(F)/C=C(/C)C(C)(O)S | 26.6 | 77.0
CO/C=N\C1CO1 -> COC/N=C\C=O | -11.0 | 40.8
CO/C=N\C1CO1 -> OCC1COC=N1 | -38.5 | 50.0
CO/C=N\C1CO1 -> C.O=C/N=C1/CO1 | 1.9 | 71.9